Computed activation energies (gas phase, no zero-point energy; relative to separate molecules; closed-shell steps only; machine-learned potential)

From CC[C@H]1[C@H](C)N[C@@]1(C)O

| product | barrier (kJ/mol) | kind |
|---|---|---|
| CC[C@H](C(C)=O)[C@H](C)N | 154 ± 3 |  |
| CC[C@@H]1C(C)=N[C@H]1C.O | 223 ± 3 | loss of water |
| C=C1N[C@@H](C)[C@@H]1CC.O | 232 ± 3 | loss of water |
| C.CC[C@@H]1C(=O)N[C@H]1C | 330 ± 3 | loss of methane |

---

From CC(N)CC(C)(C)O

| product | barrier (kJ/mol) | kind |
|---|---|---|
| CC(C)=CC(C)N.O | 289 ± 2 | loss of water |
| C/C=C\C(C)(C)O.N | 301 ± 2 | loss of ammonia |
| C=CCC(C)(C)O.N | 309 ± 2 | loss of ammonia |
| CC(C)=O.CC(C)N | 357 ± 2 | loss of acetone |
| C.C/C(O)=C\C(C)N | 470 ± 2 | loss of methane |
| CC(C)(O)CCCN | 485 ± 2 |  |

---

From CCC(C)(S)SNO

| product | barrier (kJ/mol) | kind |
|---|---|---|
| CCC(C)(SN)SO | 218 ± 9 |  |
| CCC(C)=S.ONS | 239 ± 2 |  |
| CCC(C)(S)S.N=O | 240 ± 2 |  |
| C/C=C(\C)SNO.S | 257 ± 3 | loss of hydrogen sulfide |
| C=C(CC)SNO.S | 267 ± 2 | loss of hydrogen sulfide |

---

From NBC#CF

| product | barrier (kJ/mol) | kind |
|---|---|---|
| NB=C=CF | 223 ± 2 | [1,3] hydrogen shift |
| NB1C=C1F | 260 ± 2 |  |
| B=N.C#CF | 350 ± 2 |  |
| F/C=C1\BN1 | 384 ± 2 |  |

---

From CC(=N)N(C)C(S)CS

| product | barrier (kJ/mol) | kind |
|---|---|---|
| CN1[C@H](S)CS[C@]1(C)N | 132 ± 3 |  |
| CC(=N)[NH+](C)C([S-])CS | 158 ± 3 | [1,3] hydrogen shift |
| CC(=N)N(C)/C=C/S.S | 211 ± 3 | loss of hydrogen sulfide |
| C=C(N)N(C)C(S)CS | 279 ± 3 | [1,3] hydrogen shift |
| C=C(S)N(C)C(C)=N.S | 325 ± 3 | loss of hydrogen sulfide |

---

From C=C1CNPS1.CN(C)C(O)=S

| product | barrier (kJ/mol) | kind |
|---|---|---|
| CN(C)C(=O)SC1(C)CNPS1 | 99 ± 4 | addition |

---

From C=C(SCC)[C@]1(S)O[C@@]1(F)Cl

| product | barrier (kJ/mol) | kind |
|---|---|---|
| C=C(SCC)C(S)(Cl)C(=O)F | 62 ± 3 |  |
| C=C(SCC)C(F)(S)C(=O)Cl | 97 ± 3 |  |
| CC/[S+]=C(/C)C(=S)C([O-])(F)Cl | 170 ± 3 |  |
| C=C.CC(=S)[C@]1(S)O[C@@]1(F)Cl | 196 ± 3 | loss of ethylene |
| C=C(SCC)C(=O)C(F)(S)Cl | 213 ± 3 |  |

---

From C/C(=C/C(C)CNO)CNS

| product | barrier (kJ/mol) | kind |
|---|---|---|
| C[C@H](CNS)[C@@H]1ONC[C@H]1C | 231 ± 3 |  |
| C[C@H]1CNO[C@H]1[C@H](C)CNS | 241 ± 4 |  |
| C/C(=C/C(C)C=N)CNS.O | 304 ± 3 | loss of water |
| C/C=C/C(C)CNO.C=NS | 431 ± 3 |  |